Addition, calculated (electronic energies, gas phase; relative to separate molecules; ±3 kJ/mol)

(barrier, reaction energy; kJ/mol)
C=CC1(Cl)CC1.F/C(Br)=C\S → FC(Br)(C=S)CCC1(Cl)CC1: 107, -126
ClCSC1=CNO1.FC1=NC1(F)Br → F[C@@H]1N([C@@]2(SCCl)C=NO2)[C@@]1(F)Br: 140, -168
FC1=NC(F)C1.S=CC1=CS1 → FC1=N[C@@](F)([C@@H](S)C2=CS2)C1: 159, -96
C=CCC(O)=S.O=C1CC2=C1S2 → OC(=S)/C=C/CC1(O)CC2=C1S2: 104, -98
CN=C=C1CC1.S=C=C=CS → C[N+](=C=C1CC1)C(S)C#C[S-]: 58, 53
CC1CB1O.O=CC1=CCC1 → C[C@@H]1B(O)[C@H]1[C@@H]1CC/C1=C/O: 167, -73